Loss of isocyanic acid, calculated reaction energy (electronic energies, gas phase; products apart; closed-shell steps only; ±0.7 kcal/mol)

(reaction energy; kcal/mol)
- C[C@H]1C[C@]1(S)N=C=O → CC1CC1=S.N=C=O: 24
- C=C(C(N)=O)/C(C)=C/CC → C=C/C(C)=C/CC.N=C=O: 15
- NC(=O)CCC(Cl)Br → CCC(Cl)Br.N=C=O: 16
- NC(=O)CCC(Cl)c1ccccc1 → CCC(Cl)c1ccccc1.N=C=O: 17
- NC(=O)CCC(Cl)c1ccc(F)cc1 → CCC(Cl)c1ccc(F)cc1.N=C=O: 17
- NCC(Cl)CCC(N)=O → CCC(Cl)CN.N=C=O: 17
- CC(C)C(Cl)CCC(N)=O → CCC(Cl)C(C)C.N=C=O: 17
- NC(=O)CCC(Cl)CC(=O)O → CCC(Cl)CC(=O)O.N=C=O: 16
- C#CCCCC(Cl)C(N)=O → C#CCCCCCl.N=C=O: 16
- CCC(Cl)C(N)=O → CCCCl.N=C=O: 17
- NC(=O)C(Cl)CCCF → FCCCCCl.N=C=O: 16
- NC(=O)C(Cl)CCC1CC1 → ClCCCC1CC1.N=C=O: 17